Isomers, calculated energies in kcal/mol (gas phase, no zero-point energy; best shapes found)

C1=NCOC1  0.0
C=N/C=C\O  6.0 ± 0.4
C=NCC=O  7.2 ± 0.3
C=N/C=C/O  10.6 ± 0.4
C=[NH+]/C=C\[O-]  16.8 ± 0.4
C1OC2CN12  41.5 ± 0.4

CP1CCC(BO)C1  0.0
C[C@H]1[C@H](BO)CP1C  15.1 ± 0.6
CPC/C=C/CBO  19.0 ± 0.6
C=CC(BO)CPC  22.4 ± 0.6

C[C+]1CCC(C(=O)O)C1  0.0
C[C@]12CC[C@H]1C(=[OH+])OC2  1.2 ± 0.4
O=C(O)C1CC[CH+]CC1  10.9 ± 0.4
C[C@H]1C[CH+][C@H](C(=O)O)C1  17.4 ± 0.4

C=C(C)SC(O)Cl  0.0
C=C(C)SOCCl  16.2 ± 0.5
C=C(C)SCOCl  43.5 ± 0.5

CC(=O)CCCCP(C)(C)=O  0.0
C=C(O)CCCCP(C)(C)=O  14.7 ± 0.8
CC12CCCP(C)(C)(OC1)O2  19.1 ± 0.8
CC1=CCCCP(C)(C)(O)O1  28.0 ± 0.8
C=P(C)(O)CCCCC(C)=O  40.2 ± 0.8
CC(=O)CCCC=P(C)(C)O  41.1 ± 0.8

CC(=O)C#CN(C)N  0.0
C=C(O)C#CN(C)N  12.5 ± 0.6
CC(O)=C=C1NN1C  21.7 ± 0.6
C=[N+](N)[C-]=C=C(C)O  46.1 ± 0.6

C/N=C\c1ccncc1  0.0
C=[NH+][CH-]c1ccncc1  21.9 ± 0.6
C=N[C@@H]1[C@H]2C=CN=C[C@H]21  33.1 ± 0.7
C=N[C@H]1C2=CC=NC[C@H]21  62.0 ± 0.6

C/N=C/C#N  0.0
C=[NH+][CH-]C#N  21.1 ± 0.4
C=NC=C=N  24.4 ± 0.3
CN=C=C=N  42.5 ± 0.3

C/N=C/P(C)C  0.0
CNC1CP1C  8.3 ± 0.4
C/P=C/N(C)C  8.4 ± 0.4
[CH2-]/[NH+]=C/P(C)C  26.8 ± 0.5

C[C@H]1C[C@H](CO)CCS1  0.0
OCC1CCCSCC1  7.5 ± 0.6
CCC(CO)CC(C)=S  15.5 ± 0.6
CCCC(CO)CC=S  20.8 ± 0.6